Calculated reactions and barriers (gas phase, no zero-point energy; products apart; closed-shell steps only; ±0.8 kcal/mol)

OC([CH:1](Br)CC[c:2]1occ[cH:3]1)=[O:4] → OC1=[C:1](Br)CC[C:2]2(OC=C[CH2:3]2)[O:4]1 (rearrangement): broken C1-H5; formed C2-O4, C3-H5; activation energy 63.0 kcal/mol; reaction energy 21.4 kcal/mol

O=[C:2]([CH:1](Br)CCc1ccco1)[OH:3] → Br[CH2:1]CCc1ccco1.O=[C:2]=[O:3] (loss of carbon dioxide): broken C1-C2, O3-H4; formed C1-H4; activation energy 75.0 kcal/mol; reaction energy -8.6 kcal/mol

O[C:3](C(Br)C[CH2:1]c1occ[cH:2]1)=[O:4] → O[C:3]1([OH:4])[C@H](Br)C[CH:1]=C2OC=C[C@@H:2]21 (rearrangement): broken C1-H5; formed C2-C3, O4-H5; activation energy 78.2 kcal/mol; reaction energy 17.7 kcal/mol

O=[C:2]([CH:1](Br)CCc1ccco1)[OH:3] → O=[C:2]=[C:1](Br)CCc1ccco1.[OH2:3] (loss of water): broken C1-H4, C2-O3; formed O3-H4; activation energy 81.5 kcal/mol; reaction energy 40.8 kcal/mol

O=[C:2]([CH:1](Br)CCc1ccco1)[OH:3] → Br[CH:1](CCc1ccco1)[OH:3].[O+]#[C-:2] (loss of carbon monoxide): broken C1-C2, C2-O3; formed C1-O3; activation energy 113.9 kcal/mol; reaction energy 20.0 kcal/mol

---

CN(C)CC[CH:1]([Br:2])[CH2:3]CO → CN(C)CC/[CH:1]=[CH:3]/CO.[BrH:2] (loss of hydrogen bromide): broken C1-Br2, C3-H4; formed Br2-H4; activation energy 50.4 kcal/mol; reaction energy 22.6 kcal/mol

CN(C)C[CH2:1][CH:2](CCO)[Br:3] → CN(C)C/[CH:1]=[CH:2]/CCO.[BrH:3] (loss of hydrogen bromide): broken C1-H4, C2-Br3; formed Br3-H4; activation energy 53.9 kcal/mol; reaction energy 23.5 kcal/mol

CN(C)C[CH2:1][CH:2](CCO)[Br:3] → CN(C)C[CH:1]([CH2:2]CCO)[Br:3] (rearrangement): broken C1-H4, C2-Br3; formed C1-Br3, C2-H4; activation energy 65.0 kcal/mol; reaction energy 0.6 kcal/mol

CN(C)CCC(Br)[CH2:1][CH2:2][OH:3] → CN(C)CCC(Br)[CH:1]=[CH2:2].[OH2:3] (loss of water): broken C1-H4, C2-O3; formed O3-H4; activation energy 71.3 kcal/mol; reaction energy 13.3 kcal/mol

CN(C)CC[CH:1]([Br:2])[CH2:3][CH2:4]O → CN(C)CC[CH:1]([CH2:3][Br:2])[CH2:4]O (rearrangement): broken C1-Br2, C3-C4; formed C1-C4, Br2-C3; activation energy 71.3 kcal/mol; reaction energy 0.5 kcal/mol

CN(C)CCC(Br)[CH2:1][CH2:2][OH:3] → CN(C)CCC(Br)[CH3:1].[CH2:2]=[O:3] (loss of formaldehyde): broken C1-C2, O3-H4; formed C1-H4; activation energy 97.0 kcal/mol; reaction energy 17.8 kcal/mol